Computed activation energies (gas phase, no zero-point energy; ±3 kJ/mol)

CC/C(=N/C)C(O)(F)OC
  CC/C(=N/C)C(=O)F.CO   Ea = 175 kJ/mol  (loss of methanol)
  CC/C=N/C.COC(=O)F   Ea = 327 kJ/mol

C=CCCC(=S)C(C)=O
  CC1=C2CCC(CS2)O1   Ea = 179 kJ/mol
  C=C1OCCCCC1=S   Ea = 228 kJ/mol
  C=C(S)C(C)=O.C=C=C   Ea = 248 kJ/mol
  C=CCCC(=S)C(=C)O   Ea = 296 kJ/mol  ([1,3] hydrogen shift)

C[C@H]1C[C@@]2(O)N[C@@H]1PO2
  C[C@H]1CC(=O)N[C@@H]1PO   Ea = 99 kJ/mol
  C[C@H]1CC(O)=N[C@@H]1PO   Ea = 113 kJ/mol
  C[C@H]1CC(=O)OP[C@H]1N   Ea = 239 kJ/mol
  CC(C)C1NC(=O)OP1   Ea = 335 kJ/mol

C=N/C(=C\C)OC(=O)F
  C=C/C(=N\C)OC(=O)F   Ea = 155 kJ/mol  ([1,5] hydrogen shift)
  O=C(F)OC1=NCCC1   Ea = 308 kJ/mol

CNCSC(=O)C(=O)C=O
  C=NC.O=CC(=O)C(O)=S   Ea = 78 kJ/mol
  CN1CSC(=O)C1(O)C=O   Ea = 126 kJ/mol
  CNCSC(=O)[C]O.[C-]#[O+]   Ea = 265 kJ/mol  (loss of carbon monoxide)

CNC(CN=C(C)C)OCCl
  C=O.CNC(Cl)CN=C(C)C   Ea = 121 kJ/mol  (loss of formaldehyde)
  CC(C)=N/C=C\OCCl.CN   Ea = 282 kJ/mol  (loss of methylamine)